Loss of ketene, calculated barrier and reaction energy (gas phase, electronic energies; products apart; closed-shell steps only; machine-learned potential)

(barrier, reaction energy; eV)
- CCN(C)C(C)C(C)=O → C=C=O.CCN(C)CC: 3.86 ± 0.03, 1.21 ± 0.03
- C#COC(C)(C)CN → C=C(C)CN.C=C=O: 1.32 ± 0.03, -0.52 ± 0.02
- C#COC(C)(C)CN → C=C=O.CC(C)=CN: 1.41 ± 0.02, -0.73 ± 0.03
- C#COC(=C)CNC → C#CCNC.C=C=O: 1.96 ± 0.02, -0.06 ± 0.03
- C#COC(CCC)COC → C=C=O.CCC/C=C/OC: 1.55 ± 0.02, -0.85 ± 0.02
- C#COCC(C)C → C=C(C)C.C=C=O: 1.48 ± 0.01, -0.82 ± 0.01
- CSCC(C)(C#CN)C(C)=O → C=C=O.CSCC(C)=C=CN: 3.03 ± 0.03, 1.02 ± 0.03
- C#COC(=C)CNC → C=C=CNC.C=C=O: 2.10 ± 0.02, -0.23 ± 0.03
- C#COC(CCC)COC → C=C=O.CC/C=C\COC: 1.46 ± 0.02, -0.60 ± 0.02
- C=C(O)C1CCC(N)=N1 → C=C=O.NC1=NCCC1: 4.47 ± 0.03, 0.90 ± 0.03